Lowest calculated barriers found (electronic energies, gas phase; reactants and products apart; closed-shell steps only; machine-learned potential, ±0.5 kcal/mol)

C[C@H]([C@@H](C)Cl)[C@@H]1ONC1(C)C

| product | barrier (kcal/mol) | reaction energy (kcal/mol) |
|---|---|---|
| C=C[C@@H](C)[C@@H]1ONC1(C)C.Cl | 54.1 | 20.1 |
| C/C=C(\C)C1ONC1(C)C.Cl | 57.9 | 17.7 |


B.Sc1ccco1

| product | barrier (kcal/mol) | reaction energy (kcal/mol) |
|---|---|---|
| BC1C=C(S)OC1 | 0.9 | -13.3 |
| [BH2-]1[SH+]C12CC=CO2 | 1.7 | -26.5 |
| B[C@H]1C=CO[C@@H]1S | 3.1 | -16.9 |
| [BH2-]=C1C=CC(=[SH+])O1.[H][H] | 11.7 | -10.1 |
| B[C@H]1C=C[C@H](S)O1 | 20.7 | -12.7 |
| S[BH2-]C1=[O+]CC=C1 | 21.7 | -29.8 |